Isomers, calculated energies in kJ/mol (electronic energies, gas phase; best shapes found; machine-learned potential, ±3 kJ/mol)

isomer,energy
C/C(F)=C\CC(C)F,0
C[C@H]1[C@H](F)C[C@@]1(C)F,5
C[C@@H](F)[C@@H]1C[C@@]1(C)F,37

---

isomer,energy
O=CC1CNC(=O)C=N1,0
O=CC1CN=C(O)C=N1,42
O=CC1CNC(O)=C=N1,246
NCC(C=O)N=C=C=O,257